Isomers, calculated energies in kcal/mol (gas phase, no zero-point energy; best shapes found; ±0.6 kcal/mol)

| isomer | energy |
|---|---|
| OC(F)C1=CCNP1 | 0 |
| O[C@H](F)[C@@H]1[C@@H]2CNP12 | 13 |
| OC(F)C1=[PH]=NCC1 | 41 |

| isomer | energy |
|---|---|
| C=C(C=O)C(C)(N)N | 0 |
| C=CC(N)(N)CC=O | 6 |
| C=C1C(O)CC1(N)N | 17 |

| isomer | energy |
|---|---|
| C[SiH2]C(C)CC=N | 0 |
| C[SiH2]C(C)/C=C/N | 1 |
| C/C=C/C(N)[SiH2]C | 5 |
| C[SiH2][C@H](C)[C@@H]1CN1 | 15 |
| C[SiH2]C(C)/[C-]=C/[NH3+] | 67 |

| isomer | energy |
|---|---|
| C/C(N)=C(\C)[C@H]1[C@@H](C)P1C | 0 |
| C/C=C(PC)\C(C)=C(\C)N | 0 |
| CC/C(PC)=C(/C)C(C)=N | 1 |
| C/C=C1/P(C)[C@]1(C)[C@@H](C)N | 10 |